Substituent effects on [R]CCCC=O, computed (gas phase, no zero-point energy; products apart; closed-shell steps only; lowest routes found)

R = trifluoromethyl: O=CCCCC(F)(F)F → C=CC(F)(F)F.C=CO

| R | barrier (kcal/mol) | reaction energy (kcal/mol) |
|---|---|---|
| methylthio | 58.9 ± 0.5 | 30.2 ± 0.5 |
| trifluoromethyl | 61.7 ± 0.6 | 36.1 ± 0.6 |
| methoxy | 64.0 ± 0.3 | 29.2 ± 0.3 |
| oxiranyl | 61.2 ± 0.3 | 32.8 ± 0.3 |
| phenyl | 61.7 ± 0.5 | 30.9 ± 0.4 |
| ethyl | 61.7 ± 0.3 | 32.5 ± 0.3 |
| bromo | 64.0 ± 0.4 | 36.3 ± 0.4 |
| fluoro | 67.0 ± 0.4 | 33.8 ± 0.4 |
| methoxycarbonyl | 57.3 ± 0.4 | 33.4 ± 0.4 |
| amino | 62.9 ± 0.4 | 28.1 ± 0.4 |
| hydroxymethyl | 61.9 ± 0.3 | 32.8 ± 0.3 |
| trimethylsilyl | 55.6 ± 0.6 | 32.5 ± 0.6 |
| methyl | 62.0 ± 0.3 | 32.2 ± 0.2 |
| isopropyl | 60.5 ± 0.4 | 31.7 ± 0.3 |
| difluoromethyl | 62.1 ± 0.6 | 35.5 ± 0.6 |
| silyl | 56.8 ± 0.4 | 32.7 ± 0.4 |
| 2-thienyl | 61.0 ± 0.7 | 30.2 ± 0.7 |
| H | 62.1 ± 0.2 | 34.8 ± 0.2 |
| propargyl | 63.2 ± 0.3 | 33.1 ± 0.3 |
| chloromethyl | 60.9 ± 0.5 | 33.4 ± 0.5 |
| tert-butyl | 60.9 ± 0.4 | 32.2 ± 0.4 |
| chloro | 65.5 ± 0.4 | 35.2 ± 0.4 |
| dimethylphosphino | 57.9 ± 0.6 | 33.0 ± 0.6 |
| fluoromethyl | 61.5 ± 0.5 | 34.5 ± 0.5 |
| acetoxy | 66.3 ± 0.4 | 33.2 ± 0.4 |
| 4-pyridyl | 61.4 ± 0.8 | 31.4 ± 0.8 |
| cyano | 59.4 ± 0.5 | 34.7 ± 0.5 |
| trifluoromethoxy | 66.2 ± 0.7 | 33.6 ± 0.7 |